Calculated reactions, lowest barriers found (gas phase, no zero-point energy; relative to separate molecules)

Start: CC(=N)SP
1. CC(=S)NP; barrier 25.1 ± 0.4 kcal/mol   energy change -1.8 ± 0.3 kcal/mol
2. C=C(N)SP; barrier 67.3 ± 0.4 kcal/mol   energy change 8.3 ± 0.4 kcal/mol


Start: C/C=C/C(=N)C1=C(O)N1
1. C/C=C/C(=N)C(=N)[C]O; barrier 20.2 ± 0.6 kcal/mol   energy change -7.0 ± 0.6 kcal/mol
2. C/C=C/C(N)=C1\NC1=O; barrier 28.0 ± 0.6 kcal/mol   energy change -32.5 ± 0.6 kcal/mol


Start: C=C1PCCS1.CC1OC=NO1
1. C[C@H]1ON[C@@H](CC2=PCCS2)O1; barrier 27.2 ± 0.8 kcal/mol   energy change -15.4 ± 0.8 kcal/mol
2. C[C@H]1ON[C@H](CC2=PCCS2)O1; barrier 28.3 ± 0.8 kcal/mol   energy change -15.9 ± 0.8 kcal/mol
3. C=C1SCCP1N1COC(C)O1; barrier 37.8 ± 2.2 kcal/mol   energy change -13.2 ± 0.8 kcal/mol
4. C[C@H]1O[C@@H]2CCPC(=S)CN2O1; barrier 69.6 ± 0.8 kcal/mol   energy change -5.7 ± 0.8 kcal/mol
5. C[C@]1(C[C@H]2PCCS2)OC=NO1; barrier 85.4 ± 0.9 kcal/mol   energy change -24.9 ± 0.9 kcal/mol


Start: ClC1(Br)C=NC1.OC1=CNC1Br
1. O[C@H]1[C@H]([C@H]2N=C[C@@]2(Cl)Br)N[C@@H]1Br; barrier 23.2 ± 0.9 kcal/mol   energy change -33.3 ± 0.8 kcal/mol
2. O[C@]1([C@@H]2NC[C@]2(Cl)Br)C=N[C@H]1Br; barrier 30.1 ± 0.8 kcal/mol   energy change -34.3 ± 0.8 kcal/mol


Start: C/N=C1\SCN2NN12.C=NC=O
1. C=NC1(N(C)C=O)SCN2NN21; barrier 33.9 ± 0.8 kcal/mol   energy change -20.6 ± 0.9 kcal/mol
2. C/N=C1\SC(C/N=C\O)N2NN12; barrier 41.3 ± 0.9 kcal/mol   energy change -22.4 ± 0.8 kcal/mol


Start: C#C/C=C(\C[SiH3])C(C)=S
1. C=C1C=C(C(C)=S)C[SiH2]1; barrier 42.6 ± 0.6 kcal/mol   energy change -37.6 ± 0.6 kcal/mol
2. C=C(C=C=C[SiH3])C(C)=S; barrier 42.9 ± 0.7 kcal/mol   energy change 1.9 ± 0.6 kcal/mol
3. C=C=C/C(=C/[SiH3])C(C)=S; barrier 52.1 ± 0.6 kcal/mol   energy change 4.5 ± 0.6 kcal/mol
4. C#CCC1(C(C)=S)C[SiH2]1; barrier 54.0 ± 2.1 kcal/mol   energy change 12.5 ± 0.6 kcal/mol
5. C#CCC1=C(C)S[SiH2]C1; barrier 59.7 ± 0.7 kcal/mol   energy change -31.7 ± 0.6 kcal/mol
6. CC(=S)C1C=C=C[SiH2]C1; barrier 66.8 ± 0.6 kcal/mol   energy change -5.5 ± 0.7 kcal/mol